Calculated reactions (gas phase, electronic energies; ±0.6 kcal/mol)

# CNCOC(S)[SiH2]C

| product | barrier (kcal/mol) | kind |
|---|---|---|
| CNCO.C[SiH2]C=S | 38 |  |
| CN1CO[C@H](S)[Si@H]1C.[H][H] | 49 | loss of hydrogen |
| C/[SiH]=C/S.CNCO | 72 |  |